Loss of ethylene: 12 computed examples (gas phase, no zero-point energy; products apart; closed-shell steps only; from a machine-learned potential, ±0.6 kcal/mol)

(reaction energy; kcal/mol)
CCO/C(=N/C)C(C)=O → C=C.CNC(=O)C(C)=O: -0.5
C=CCN1COC1OCC → C=C.C=CCN1COC1O: 14.8
C=C/C=C(/C)CN(C)CC → C=C.C=C/C=C(/C)CNC: 22.6
C=C(/C=C/N)OCC → C=C.C=C(O)/C=C/N: 18.3
CCOC([SiH3])=C=S → C=C.O=C([SiH3])C=S: 11.7
CCCC(S)C(C)C → C=C.CC(C)C(C)S: 25.6
CC[C@@H]1C=C[C@@H](N)SC1 → C=C.NC1CC=CCS1: 26.2
C=C(C)/C(CC)=C(\C)Cl → C=C.CC(C)=C=C(C)Cl: 38.9
CCC1CO/C1=C\N → C=C.NCC1=CCO1: 35.1
CCC(=C=C=N)CO → C=C.N=CC#CCO: 26.0
CCSC(=N)C(C)Br → C=C.CC(Br)C(N)=S: 15.5
C=C(CC)/N=C\CC → C=C.C=C=NCCC: 34.5